Loss of ethanol, calculated (electronic energies, gas phase; products apart; closed-shell steps only; from a machine-learned potential, ±0.6 kcal/mol)

reaction energy, barrier in kcal/mol
CCOC(C)(F)C(C)(N)N | C=C(F)C(C)(N)N.CCO | +28 | 76
CCON(C)B(O)OC | C=NB(O)OC.CCO | -14 | 63
C[C@@H](O)[C@@](S)([C@H]1[BH2-][NH2+]1)N(C)C | CCO.CN(C)C(=S)C1[BH2-][NH2+]1 | -3 | 71
CCOC(N)=C=CN | CCO.N=C=C=CN | +20 | 60
CCOC(O)(CC)C(C)C | CCC(=O)C(C)C.CCO | +10 | 44
CCON(C)B(O)OC | C=[NH+]B([O-])OC.CCO | +3 | 77